Calculated relative energies of isomers, kcal/mol (gas phase, electronic energies; best shapes found)

| isomer | energy |
|---|---|
| C=C1N=C(SN)C(=O)O1 | 0.0 |
| NSC1=C([O-])OCC#[N+]1 | 71.2 ± 2.1 |
| NSC1=N[C@]23CO[C@]12O3 | 119.3 ± 2.1 |

| isomer | energy |
|---|---|
| Cc1[nH]cc(C=O)c1C(F)=S | 0.0 |
| C#C/C(C(F)=S)=C(/C)NC=O | 48.1 ± 0.8 |
| CC1=NC2OCC2=C1C(F)=S | 59.5 ± 0.8 |
| C=C1NC2OCC2=C1C(F)=S | 60.1 ± 0.8 |
| CC1=C(C(F)=S)C2=COC2N1 | 60.4 ± 0.8 |